Calculated reactions and barriers (gas phase, no zero-point energy; reactants and products apart)

reactant: FC[CH2:1]C(F)=[O:2].[CH:3]#[N:4]
product: FC/[CH:1]=C(\F)[O:2][CH:3]=[NH:4]
bonds: broken C1–H5; formed O2–C3, H5–N4
barrier: 45.2 ± 0.6 kcal/mol
reaction energy: 17.8 ± 0.6 kcal/mol

reactant: O=[C:1](CCF)[F:2].[CH:3]#[N:4]
product: O=[C:1](CCF)/[N:4]=[CH:3]\[F:2]
bonds: broken C1–F2; formed C1–N4, F2–C3
barrier: 49.2 ± 0.6 kcal/mol
reaction energy: -1.9 ± 0.6 kcal/mol

reactant: FC[CH2:1]C(F)=[O:2].[CH:3]#[N:4]
product: FC/[CH:1]=C(\F)[O:2][N:4]=[CH2:3]
bonds: broken C1–H5; formed O2–N4, H5–C3
barrier: 70.9 ± 0.6 kcal/mol
reaction energy: 52.9 ± 0.6 kcal/mol


reactant: OC/[C:3](CBr)=[N:2]/CCC[NH2:1]
product: OC[C:3]1(CBr)[NH:1]CCC[NH:2]1
bonds: broken N1–H4; formed N1–C3, N2–H4
barrier: 45.8 ± 0.7 kcal/mol
reaction energy: -11.2 ± 0.7 kcal/mol

reactant: NCCC/N=[C:1](\CBr)[CH2:2][OH:3]
product: NCCC/N=[CH:1]\CBr.[CH2:2]=[O:3]
bonds: broken C1–C2, O3–H4; formed C1–H4
barrier: 101.8 ± 0.7 kcal/mol
reaction energy: 26.0 ± 0.7 kcal/mol

reactant: OC/C(CBr)=N/C[CH2:3][CH2:2][NH2:1]
product: OC/C(CBr)=N/C[CH3:3].[NH:1]=[CH2:2]
bonds: broken N1–H4, C2–C3; formed C3–H4
barrier: 105.6 ± 0.7 kcal/mol
reaction energy: 21.3 ± 0.7 kcal/mol


reactant: CC(=O)[C@:1](C)([NH2:2])[C@@H:3](C)C(Cl)=[O:4]
product: C/[CH:3]=C(\Cl)[OH:4].CC(=O)[C:1](C)=[NH:2]
bonds: broken C1–C3, N2–H5; formed O4–H5
barrier: 40.6 ± 0.8 kcal/mol
reaction energy: 34.8 ± 0.8 kcal/mol

reactant: CC(=O)[C@@](C)([C@@H](C)[C:2](Cl)=[O:3])[NH2:1]
product: CC(=O)[C@@]1(C)[C@@H](C)[C@@:2](Cl)([OH:3])[NH:1]1
bonds: broken N1–H4; formed N1–C2, O3–H4
barrier: 52.4 ± 0.8 kcal/mol
reaction energy: 15.6 ± 0.8 kcal/mol

reactant: C[C@H]([C@@](C)(N)C([CH3:1])=[O:2])[C:3](Cl)=[O:4]
product: C[C@@H]1[C@@](C)(N)C(=[CH2:1])[O:2][C@@:3]1(Cl)[OH:4]
bonds: broken C1–H5; formed O2–C3, O4–H5
barrier: 56.1 ± 0.8 kcal/mol
reaction energy: 11.4 ± 0.8 kcal/mol


reactant: NC(=O)C[C:1](=O)[F:2].[OH2:3]
product: NC(=O)C[C:1](=O)[OH:3].[FH:2]
bonds: broken C1–F2, O3–H4; formed C1–O3, F2–H4
barrier: 29.1 ± 0.6 kcal/mol
reaction energy: -7.0 ± 0.6 kcal/mol

reactant: NC(=O)C[C:1](F)=[O:2].[OH2:3]
product: NC(=O)C[C:1](F)([OH:2])[OH:3]
bonds: broken O3–H4; formed C1–O3, O2–H4
barrier: 36.9 ± 0.6 kcal/mol
reaction energy: -10.0 ± 0.6 kcal/mol

reactant: N[C:1](CC(=O)F)=[O:2].[OH2:3]
product: N[C:1](CC(=O)F)([OH:2])[OH:3]
bonds: broken O3–H4; formed C1–O3, O2–H4
barrier: 42.8 ± 0.6 kcal/mol
reaction energy: 3.1 ± 0.6 kcal/mol

reactant: O=C(F)C[C:1](=O)[NH2:2].[OH2:3]
product: O=C(F)C[C:1](=O)[OH:3].[NH3:2]
bonds: broken C1–N2, O3–H4; formed C1–O3, N2–H4
barrier: 48.1 ± 0.6 kcal/mol
reaction energy: 3.8 ± 0.6 kcal/mol


reactant: CSC[C:1](F)=[O:2].C[OH:3]
product: CSC[C:1](F)([OH:2])[O:3]C
bonds: broken O3–H4; formed C1–O3, O2–H4
barrier: 40.1 ± 0.6 kcal/mol
reaction energy: -10.0 ± 0.6 kcal/mol

reactant: CSC[C:1](=O)[F:2].[CH3:3][OH:4]
product: CSC[C:1](=O)[OH:4].[F:2][CH3:3]
bonds: broken C1–F2, C3–O4; formed C1–O4, F2–C3
barrier: 71.8 ± 0.6 kcal/mol
reaction energy: -7.3 ± 0.6 kcal/mol


reactant: O[C:1]12COC(Cl)=C1[S:2]2
product: O[C:1]1=C([S-:2])C(Cl)=[O+]C1
bonds: broken C1–S2
barrier: 3.8 ± 0.6 kcal/mol
reaction energy: -35.8 ± 0.6 kcal/mol

reactant: ClC1=[C:3]2S[C:2]2([OH:1])CO1
product: ClC1=[CH:3]S[C:2](=[O:1])CO1
bonds: broken O1–H4, C2–C3; formed C3–H4
barrier: 45.0 ± 0.6 kcal/mol
reaction energy: -51.5 ± 0.6 kcal/mol


reactant: CP(C)[CH2:1]C(F)=[O:2].[CH:3]#[N:4]
product: CP(C)/[CH:1]=C(/F)[O:2][CH:3]=[NH:4]
bonds: broken C1–H5; formed O2–C3, H5–N4
barrier: 44.9 ± 0.6 kcal/mol
reaction energy: 16.3 ± 0.6 kcal/mol


reactant: C[C:1](=O)[F:2].[NH3:3]
product: C[C:1](=O)[NH2:3].[FH:2]
bonds: broken C1–F2, N3–H4; formed C1–N3, F2–H4
barrier: 25.9 ± 0.3 kcal/mol
reaction energy: -5.4 ± 0.3 kcal/mol

reactant: C[C:1](F)=[O:2].[NH3:3]
product: C[C:1](F)([OH:2])[NH2:3]
bonds: broken N3–H4; formed C1–N3, O2–H4
barrier: 35.4 ± 0.4 kcal/mol
reaction energy: -4.2 ± 0.3 kcal/mol


reactant: CC[C:1](=O)[F:2].N[NH2:3]
product: CC[C:1](=O)[NH:3]N.[FH:2]
bonds: broken C1–F2, N3–H4; formed C1–N3, F2–H4
barrier: 17.3 ± 0.5 kcal/mol
reaction energy: -11.2 ± 0.5 kcal/mol


reactant: C[N:4](C)C.O=[C:2]([CH2:1]B(O)O)[F:3]
product: C[N+:4](C)(C)[C:2](=O)[CH:1]=[B-](O)O.[FH:3]
bonds: broken C1–H5, C2–F3; formed C2–N4, F3–H5
barrier: 25.1 ± 0.8 kcal/mol
reaction energy: 15.3 ± 0.8 kcal/mol


reactant: CN1P[C:1]1=[C:2]=S.COCC[SH:3]
product: COCC[S:3][C:1]1([CH:2]=S)PN1C
bonds: broken S3–H4; formed C1–S3, C2–H4
barrier: 29.3 ± 2.1 kcal/mol
reaction energy: -31.4 ± 0.8 kcal/mol

reactant: CN1P[C:1]1=[C:2]=S.SCC[O:4][CH3:3]
product: CN1P[C:1]1([C:2](=S)[O:4]CCS)[CH3:3]
bonds: broken C3–O4; formed C1–C3, C2–O4
barrier: 58.0 ± 2.2 kcal/mol
reaction energy: -53.2 ± 0.8 kcal/mol


reactant: CC(C=[CH2:4])=[CH2:3].FC[C:1](F)=[O:2]
product: CC1=C[CH2:4][O:2][C:1](F)(CF)[CH2:3]1
bonds: formed C1–C3, O2–C4
barrier: 26.2 ± 0.7 kcal/mol
reaction energy: -20.1 ± 0.7 kcal/mol

reactant: C=CC(=[CH2:3])[CH3:4].FC[C:1](F)=[O:2]
product: C=CC([CH2:3][C:1](F)(CF)[OH:2])=[CH2:4]
bonds: broken C4–H5; formed C1–C3, O2–H5
barrier: 32.4 ± 0.7 kcal/mol
reaction energy: -9.8 ± 0.7 kcal/mol

reactant: C=C[C:4](C)=[CH2:3].FC([CH2:1]F)=[O:2]
product: C=C[C:4](C)([O:2]/C(F)=[CH:1]/F)[CH3:3]
bonds: broken C1–H5; formed O2–C4, H5–C3
barrier: 41.7 ± 0.7 kcal/mol
reaction energy: 13.3 ± 0.7 kcal/mol

reactant: C=C(C)[CH:3]=[CH2:4].FC([CH2:1]F)=[O:2]
product: C=C(C)[CH:3]([O:2]/C(F)=[CH:1]/F)[CH3:4]
bonds: broken C1–H5; formed O2–C3, H5–C4
barrier: 42.8 ± 0.7 kcal/mol
reaction energy: 12.1 ± 0.7 kcal/mol

reactant: C=[CH:4]C(C)=[CH2:3].FC[C:1](F)=[O:2]
product: C=[C:4]=C(C)[CH2:3][C:1](F)(CF)[OH:2]
bonds: broken C4–H5; formed C1–C3, O2–H5
barrier: 43.1 ± 0.7 kcal/mol
reaction energy: 2.5 ± 0.7 kcal/mol

reactant: C=C[C:4](C)=[CH2:3].FC([CH2:1]F)=[O:2]
product: C=C[CH:4](C)[CH2:3][O:2]/C(F)=[CH:1]/F
bonds: broken C1–H5; formed O2–C3, H5–C4
barrier: 51.8 ± 0.7 kcal/mol
reaction energy: 16.5 ± 0.7 kcal/mol